Easiest computed reactions found for NC(=O)CBr, by partner (gas phase, electronic energies; reactants and products apart; machine-learned potential)

- formaldehyde oxide → NC1(CBr)OCOO1 (barrier -3.3 ± 0.6 kcal/mol, reaction energy -41.1 ± 0.6 kcal/mol)
- nitrone → CN(O)COC(=N)CBr (barrier 5.8 ± 0.6 kcal/mol, reaction energy -2.5 ± 0.6 kcal/mol)
- acetic acid → CC(=O)OC(N)(O)CBr (barrier 11.7 ± 0.6 kcal/mol, reaction energy 3.7 ± 0.6 kcal/mol)
- formic acid → NC(O)(CBr)OC=O (barrier 13.1 ± 0.6 kcal/mol, reaction energy 3.4 ± 0.6 kcal/mol)
- vinyl alcohol → NC(O)(CBr)CC=O (barrier 25.7 ± 0.6 kcal/mol, reaction energy -8.0 ± 0.6 kcal/mol)
- phenol → NC(O)(CBr)Oc1ccccc1 (barrier 29.2 ± 0.8 kcal/mol, reaction energy 4.2 ± 0.8 kcal/mol)
- methanethiol → CSC(N)(O)CBr (barrier 33.8 ± 0.5 kcal/mol, reaction energy 2.8 ± 0.5 kcal/mol)
- ethanol → CCOC(=O)CBr.N (barrier 38.2 ± 0.6 kcal/mol, reaction energy -1.2 ± 0.6 kcal/mol)
- 1,3-butadiene → NC1(CBr)CC=CCO1 (barrier 39.9 ± 0.6 kcal/mol, reaction energy -8.4 ± 0.6 kcal/mol)
- water → NC(O)(O)CBr (barrier 41.1 ± 0.4 kcal/mol, reaction energy 3.9 ± 0.4 kcal/mol)